Computed reactions, easiest found (gas phase, no zero-point energy; relative to the pair in contact; products in contact)

product, barrier, reaction energy (kJ/mol)

OCCCl.[CH2-]C#N
CC#N.[O-]CCCl	16 ± 2	7 ± 2
N#CCCCO.[Cl-]	66 ± 2	-190 ± 2
C=CO.CC#N.[Cl-]	114 ± 2	-131 ± 2
CC#N.O[CH-]CCl	154 ± 2	152 ± 2


C=CCCCl.[BH4-]
B.C=CCC.[Cl-]	81 ± 2	-48 ± 2
ClCCC1[BH2-]C1.[H][H]	306 ± 9	35 ± 2


ClCc1ccccc1.[C-]#N
N#CCc1ccccc1.[Cl-]	55 ± 3	-159 ± 3
C=C1C=CC=CC1C#N.[Cl-]	119 ± 3	-14 ± 3
N#CC1(CCl)C=C[CH-]C=C1	133 ± 3	100 ± 3
N#CC1C=C[CH-]C(CCl)=C1	136 ± 3	107 ± 3


CCl.[F-]
CF.[Cl-]	14 ± 1	-110 ± 1